Loss of ammonia: 6 computed examples (gas phase, electronic energies; products apart; closed-shell steps only; from a machine-learned potential, ±0.7 kcal/mol)

(barrier, reaction energy; kcal/mol)
COC(C)(C)/C(O)=C/C(N)O → COC(C)(C)/C(O)=C/C=O.N: 35.0, 0.5
N[C@@H](O)[C@H]1ON=C[C@]1(Cl)CBr → N.O=C[C@H]1ON=C[C@]1(Cl)CBr: 39.7, 15.5
CCC(C)/C(C)=N/CN → C=NC(=C)C(C)CC.N: 46.3, 17.9
C=C(O)C#CC(N)(N)OCC → C=C(O)C#CC(=N)OCC.N: 53.2, 4.3
C=C1CC(N)C=N1 → C=C1C=CC=N1.N: 64.2, 8.1
CC(C)(CN)NOC(=N)N → CC(C)(CN)NOC#N.N: 69.5, 27.5